Isomers, calculated energies in kcal/mol (gas phase, electronic energies; best shapes found; ±0.6 kcal/mol)

C=C=C1CC=CC1(N)F  0.0
CC#CC/C=C\C(=N)F  8.0
C=C=CC/C=C\C(=N)F  11.5
C=C=C(CC=C)C(=N)F  11.8
C=C=C1CC[C@H]2N[C@@]12F  17.1

C[BH-](C=O)NC#[NH+]  0.0
CB1CON=C1N  13.9
CB(C#N)CON  22.1
C[b-]1co[nH]c1=[NH2+]  23.0
CB1CONC1=N  31.0

C[C@H]1C[C@@H](S)OC1(C)C  0.0
CC(C)C(C)(C)OC=S  9.7
CC(CC=S)C(C)(C)O  12.1
CC(C)=C(C)CC(O)S  13.1
C=C(C)[C@@H](C)C[C@H](O)S  14.0

C[C@H]1CCC(=N)[C@@H]1NN  0.0
CC[C@H](C)[C@H](C#N)NN  2.8
CC1CCC(N)=C1NN  3.2

C[C@H]1O[C@@H](Br)C=C1Cl  0.0
O=CCC(Cl)/C=C/Br  7.5
C=COC(Br)/C=C/Cl  23.5

CC(C)(S)SC=O  0.0
CC(C)(S)OC=S  10.4
CC1(C)OC(S)S1  16.7